[1,3] hydrogen shift, calculated (gas phase, electronic energies; closed-shell steps only; machine-learned potential, ±0.6 kcal/mol)

reaction energy, barrier in kcal/mol
CN[C@@H](PS)[C@@H]1C[C@H]1C>>C[NH2+][C@@H]([P-]S)[C@@H]1C[C@H]1C  26.6  40.2
O=CC(O)OCBr>>O/C=C(/O)OCBr  14.5  85.0
C=C1N/C(=N/CF)C1O>>C=C1N=C(NCF)C1O  1.1  61.1
C/C=N/[Si@@]1(C)CN[C@@H]1O>>C=CN[Si@@]1(C)CN[C@@H]1O  -2.0  65.9
C#C/C(=C\F)PC(=C)N>>C#CC(=C\F)/P=C(/C)N  -7.8  60.6
N/C=C1\NCOC(=O)N1>>N/C=C1/N=C(O)OCN1  12.0  47.3